Partners for CC(=N)C=O: lowest computed barriers found (gas phase, electronic energies; relative to separate molecules; ±0.7 kcal/mol)

silane: CC(=N)CO[SiH3], barrier 37.2 kcal/mol, ΔE -41.9 kcal/mol
acetic acid: CC(=N)C(O)OC(C)=O, barrier 9.4 kcal/mol, ΔE -11.4 kcal/mol
cyclopentadiene: CC(N)(C=O)C1C=CC=C1, barrier 19.4 kcal/mol, ΔE -17.6 kcal/mol
hydrazine: CC(=N)C(O)NN, barrier 22.7 kcal/mol, ΔE -18.7 kcal/mol
2-methoxybutadiene: COC1=CCNC(C)(C=O)C1, barrier 20.3 kcal/mol, ΔE -28.9 kcal/mol
pyridine: C[C@@]1(C=O)N[C@H]2C=C[C@@H]1C=N2, barrier 30.4 kcal/mol, ΔE 8.5 kcal/mol